[1,3] hydrogen shift, calculated (gas phase, no zero-point energy; closed-shell steps only; from a machine-learned potential)

barrier, reaction energy in kcal/mol
- C=C(C)C(Cl)CCc1ccc(N)cc1 → C=C(C)C(Cl)CCC1=CCC(=N)C=C1: 83.4 ± 1.0, 27.8 ± 1.0
- C=C(C#N)CC([O-])C(C)C → C=C(C#N)[CH-]C(O)C(C)C: 30.3 ± 0.7, 1.3 ± 0.7
- C=C(CC[O-])P(C)C → C=C([CH-]CO)P(C)C: 32.1 ± 0.6, 2.5 ± 0.6
- NC(=O)C(Cl)CCCCO → N/C(O)=C(\Cl)CCCCO: 66.9 ± 0.7, 23.0 ± 0.7
- O=[N+]([O-])C(Cl)CCC1CC1 → [O-]/[N+](O)=C(\Cl)CCC1CC1: 65.0 ± 0.7, 13.0 ± 0.7
- CCC1(Br)CCC(=N)S1 → CCC1(Br)CC=C(N)S1: 71.7 ± 0.6, 7.2 ± 0.6
- C=C(CC[O-])C(=O)O → C=C([CH-]CO)C(=O)O: 30.1 ± 0.4, 0.6 ± 0.3
- C=CCC([O-])CC=C → C=C[CH-]C(O)CC=C: 34.5 ± 0.3, 9.4 ± 0.3
- C=CCC([O-])CC#N → C=CCC(O)[CH-]C#N: 28.1 ± 0.6, 4.5 ± 0.6
- C=C(N)CC[O-] → C=C(N)[CH-]CO: 38.7 ± 0.5, 16.1 ± 0.4